Calculated reactions, lowest barriers found (gas phase, electronic energies; relative to separate molecules; products apart, ions in contact; closed-shell steps only; machine-learned potential)

{
 "reactant": "C/C=N/C1=CC(C)P1C",
 "reactions_kcal_mol": [
  {
   "product": "C/C=C/C(/N=C/C)=P/C",
   "barrier": 25.0,
   "reaction_energy": -0.7,
   "error": 0.6,
   "type": "ring opening"
  },
  {
   "product": "C[C@@H]1N=C2[C@H]1[C@H](C)P2C",
   "barrier": 49.6,
   "reaction_energy": 25.4,
   "error": 0.7,
   "type": "ring closure (ring of 4)"
  },
  {
   "product": "C=PC(C)C=C=NCC",
   "barrier": 62.0,
   "reaction_energy": 18.6,
   "error": 0.6
  },
  {
   "product": "C=C/N=C1\\CC(C)P1C",
   "barrier": 62.4,
   "reaction_energy": 1.5,
   "error": 0.7,
   "type": "[1,5] hydrogen shift"
  },
  {
   "product": "CC/N=C1/C=C(C)P1C",
   "barrier": 83.1,
   "reaction_energy": -2.8,
   "error": 0.7,
   "type": "[1,5] hydrogen shift"
  },
  {
   "product": "CC/N=C1\\[C@@H]2C[C@@H]2P1C",
   "barrier": 85.4,
   "reaction_energy": 9.9,
   "error": 0.7
  }
 ]
}

* * *

{
 "reactant": "C=C(PO)C1CN1C",
 "reactions_kcal_mol": [
  {
   "product": "C=NC/C=C(\\C)PO",
   "barrier": 38.2,
   "reaction_energy": -9.5,
   "error": 0.6
  },
  {
   "product": "C/C(=[PH+]\\[O-])C1CN1C",
   "barrier": 48.8,
   "reaction_energy": 7.3,
   "error": 0.6,
   "type": "[1,4] hydrogen shift"
  },
  {
   "product": "C=NC/C=C(/C)PO",
   "barrier": 56.5,
   "reaction_energy": -12.4,
   "error": 0.6
  },
  {
   "product": "C/N=C/C=C(\\C)PO",
   "barrier": 58.5,
   "reaction_energy": -16.8,
   "error": 2.1
  },
  {
   "product": "C=C=CCN(C)PO",
   "barrier": 60.9,
   "reaction_energy": -1.7,
   "error": 0.6
  },
  {
   "product": "C/N=C/C=C(/C)PO",
   "barrier": 84.1,
   "reaction_energy": -19.1,
   "error": 2.1
  }
 ]
}

* * *

{
 "reactant": "O=C(CS)C1=NC1",
 "reactions_kcal_mol": [
  {
   "product": "OC1(C2=NC2)CS1",
   "barrier": 40.7,
   "reaction_energy": 5.6,
   "error": 0.5
  },
  {
   "product": "O=C1CSC12CN2",
   "barrier": 44.7,
   "reaction_energy": -13.9,
   "error": 0.5
  },
  {
   "product": "C1=NC1.O=C1CS1",
   "barrier": 59.6,
   "reaction_energy": 27.5,
   "error": 0.5
  },
  {
   "product": "O/C(=C\\S)C1=NC1",
   "barrier": 70.7,
   "reaction_energy": 3.1,
   "error": 0.5,
   "type": "[1,3] hydrogen shift"
  },
  {
   "product": "C=S.O=CC1=NC1",
   "barrier": 114.7,
   "reaction_energy": 33.0,
   "error": 0.5
  }
 ]
}

* * *

{
 "reactant": "CCC(=C=CCl)CN",
 "reactions_kcal_mol": [
  {
   "product": "C=N.CCC#CCCl",
   "barrier": 50.6,
   "reaction_energy": 22.9,
   "error": 0.6
  },
  {
   "product": "C#C/C(=C\\N)CC.Cl",
   "barrier": 50.7,
   "reaction_energy": 7.0,
   "error": 0.6,
   "type": "loss of hydrogen chloride"
  },
  {
   "product": "C#C/C(=C/N)CC.Cl",
   "barrier": 51.3,
   "reaction_energy": 9.3,
   "error": 0.6,
   "type": "loss of hydrogen chloride"
  },
  {
   "product": "C#C/C(=C\\C)CN.Cl",
   "barrier": 55.4,
   "reaction_energy": 13.2,
   "error": 0.6,
   "type": "loss of hydrogen chloride"
  },
  {
   "product": "C=N.CCC=C=CCl",
   "barrier": 74.0,
   "reaction_energy": 24.1,
   "error": 0.6
  },
  {
   "product": "CCC1=CC(Cl)NC1",
   "barrier": 74.6,
   "reaction_energy": -31.7,
   "error": 0.6
  }
 ]
}

* * *

{
 "reactant": "C[C@@H](S)[C@H](N)C(=O)N(C)O",
 "reactions_kcal_mol": [
  {
   "product": "CC=S.CN(O)/C(O)=C\\N",
   "barrier": 50.3,
   "reaction_energy": 47.0,
   "error": 0.7
  }
 ]
}

* * *

{
 "reactant": "COC/C=C/C([O-])F",
 "reactions_kcal_mol": [
  {
   "product": "CO[CH-]/C=C/C(O)F",
   "barrier": 59.1,
   "reaction_energy": 20.7,
   "error": 0.6,
   "type": "[1,5] hydrogen shift"
  },
  {
   "product": "COC/C=C/F.[CH-]=O",
   "barrier": 65.0,
   "reaction_energy": 55.4,
   "error": 0.6
  },
  {
   "product": "C=C=CC([O-])F.CO",
   "barrier": 87.3,
   "reaction_energy": 10.9,
   "error": 0.6,
   "type": "loss of methanol"
  }
 ]
}

* * *

{
 "reactant": "SN1CC=CC=N1",
 "reactions_kcal_mol": [
  {
   "product": "C=C/C=C\\N=N\\S",
   "barrier": 29.7,
   "reaction_energy": 9.4,
   "error": 0.5,
   "type": "ring opening"
  },
  {
   "product": "[S-]N1CC=CC=[NH+]1",
   "barrier": 34.2,
   "reaction_energy": 15.2,
   "error": 0.5,
   "type": "[1,3] hydrogen shift"
  },
  {
   "product": "SC1C=CN=NC1",
   "barrier": 39.3,
   "reaction_energy": -2.7,
   "error": 0.7,
   "type": "[1,5] shift of a group"
  },
  {
   "product": "[S-][N+]1=NC=CCC1",
   "barrier": 49.9,
   "reaction_energy": 1.3,
   "error": 2.1,
   "type": "[1,4] hydrogen shift"
  },
  {
   "product": "SN1C=CC=CN1",
   "barrier": 54.2,
   "reaction_energy": 6.6,
   "error": 0.5,
   "type": "[1,5] hydrogen shift"
  }
 ]
}

* * *

{
 "reactant": "N/C=C/C(=N\\SO)SNO",
 "reactions_kcal_mol": [
  {
   "product": "N/C=C/C(=S)NSO.N=O",
   "barrier": 29.7,
   "reaction_energy": 14.0,
   "error": 0.7
  },
  {
   "product": "NC=C=C(N=S)SNO.O",
   "barrier": 61.0,
   "reaction_energy": 49.6,
   "error": 2.1,
   "type": "loss of water"
  }
 ]
}

* * *

{
 "reactant": "C=CC1SN1C.CCNSN",
 "reactions_kcal_mol": [
  {
   "product": "CCN(CCC1SN1C)SN",
   "barrier": 51.9,
   "reaction_energy": -18.8,
   "error": 0.8,
   "type": "addition"
  },
  {
   "product": "CCNSN[C@@H](C)[C@@H]1SN1C",
   "barrier": 53.7,
   "reaction_energy": -22.9,
   "error": 0.8,
   "type": "addition"
  },
  {
   "product": "CCNSNCCC1SN1C",
   "barrier": 53.9,
   "reaction_energy": -15.5,
   "error": 0.8,
   "type": "addition"
  }
 ]
}

* * *

{
 "reactant": "CC1OPC=C1N",
 "reactions_kcal_mol": [
  {
   "product": "C[C@@H]1OP2C[C@]12N",
   "barrier": 54.9,
   "reaction_energy": 16.0,
   "error": 2.1
  },
  {
   "product": "C.Nc1copc1",
   "barrier": 64.1,
   "reaction_energy": 3.9,
   "error": 0.5,
   "type": "loss of methane"
  },
  {
   "product": "CC1[OH+]P=C[C-]1N",
   "barrier": 67.8,
   "reaction_energy": 53.1,
   "error": 0.5,
   "type": "[1,2] hydrogen shift"
  },
  {
   "product": "CC1OPCC1=N",
   "barrier": 68.7,
   "reaction_energy": -1.0,
   "error": 0.5,
   "type": "[1,3] hydrogen shift"
  },
  {
   "product": "C=C/C(N)=C\\PO",
   "barrier": 69.5,
   "reaction_energy": 9.7,
   "error": 0.5
  },
  {
   "product": "CC1OP=CC1=N.[H][H]",
   "barrier": 72.1,
   "reaction_energy": 23.3,
   "error": 0.5,
   "type": "loss of hydrogen"
  },
  {
   "product": "CC(N)(C=O)C=P",
   "barrier": 77.5,
   "reaction_energy": 25.4,
   "error": 0.5
  }
 ]
}

* * *

{
 "reactant": "CC(=O)SC=O.O/C(F)=C(/O)S",
 "reactions_kcal_mol": [
  {
   "product": "CC(=O)S[C@@H](O)[C@](O)(F)C(O)=S",
   "barrier": 11.8,
   "reaction_energy": -32.7,
   "error": 0.8,
   "type": "addition"
  },
  {
   "product": "C[C@@](O)(SC=O)[C@](O)(F)C(O)=S",
   "barrier": 14.5,
   "reaction_energy": -24.1,
   "error": 0.8,
   "type": "addition"
  },
  {
   "product": "C[C@@](O)(SC=O)[C@@](O)(F)C(O)=S",
   "barrier": 17.7,
   "reaction_energy": -32.6,
   "error": 0.8,
   "type": "addition"
  }
 ]
}

* * *

{
 "reactant": "CC(C)N(N)C(P)OO",
 "reactions_kcal_mol": [
  {
   "product": "CC(C)N(N)C=O.OP",
   "barrier": 36.7,
   "reaction_energy": -77.2,
   "error": 2.1
  },
  {
   "product": "CC(C)N(N)OC=P.O",
   "barrier": 54.8,
   "reaction_energy": -18.3,
   "error": 0.6,
   "type": "loss of water"
  }
 ]
}